Computed reactions, easiest found (electronic energies, gas phase; reactants and products apart; closed-shell steps only; from a machine-learned potential)

**C=NC(C)CNCC**
  C/C=N/C.C=NCC   reaction energy +76 ± 2 kJ/mol   barrier 216 ± 2 kJ/mol
  CCN1CNC(C)C1   reaction energy -36 ± 2 kJ/mol   barrier 217 ± 2 kJ/mol
  C.C=NCC(C)N=C   reaction energy +70 ± 2 kJ/mol   barrier 362 ± 9 kJ/mol  (loss of methane)

---

**CCCC(C)(S)ONC**
  CCCC(C)=S.CNO   reaction energy +67 ± 3 kJ/mol   barrier 170 ± 3 kJ/mol
  C=N.CCCC(C)(O)S   reaction energy -72 ± 3 kJ/mol   barrier 244 ± 3 kJ/mol
  C=C(S)CCC.CNO   reaction energy +84 ± 3 kJ/mol   barrier 291 ± 3 kJ/mol
  CCC.CNOC(C)=S   reaction energy +39 ± 3 kJ/mol   barrier 323 ± 3 kJ/mol
  C.CCCC(=S)ONC   reaction energy +50 ± 3 kJ/mol   barrier 380 ± 9 kJ/mol  (loss of methane)

---

**CSN(C)C=O.NC1=CCOC1**
  CSN(C)[C@H](O)[C@H]1COCC1=N   reaction energy -13 ± 4 kJ/mol   barrier 151 ± 4 kJ/mol  (addition)
  CSN(C)[C@H](O)[C@@H]1COCC1=N   reaction energy -26 ± 4 kJ/mol   barrier 153 ± 4 kJ/mol  (addition)

---

**C/N=C/C(O)S.CC1N=C(N)S1**
  C=N[C@H]([C@@H](O)S)[C@]1(N)N[C@@H](C)S1   reaction energy -12 ± 4 kJ/mol   barrier 172 ± 4 kJ/mol  (addition)
  C/N=C/[C@H](S)OC1=N[C@@H](C)S1.N   reaction energy +24 ± 4 kJ/mol   barrier 214 ± 4 kJ/mol

---

**[SiH3]C#CC=S**
  [SiH2]=C=C=CS   reaction energy +98 ± 1 kJ/mol   barrier 197 ± 2 kJ/mol  ([1,5] hydrogen shift)
  S=CC1=C[SiH2]1   reaction energy +30 ± 1 kJ/mol   barrier 219 ± 1 kJ/mol
  [SiH2]=C=CC=S   reaction energy +78 ± 1 kJ/mol   barrier 257 ± 1 kJ/mol  ([1,3] hydrogen shift)
  C1=C[SiH2]SC=1   reaction energy +5 ± 1 kJ/mol   barrier 272 ± 2 kJ/mol
  [SiH3]C1=CC1=S   reaction energy +43 ± 2 kJ/mol   barrier 294 ± 8 kJ/mol

---

**C[C@H]1CC[C@@]1(C)C=N**
  C=CCC/C(C)=C/N   reaction energy +3 ± 2 kJ/mol   barrier 203 ± 2 kJ/mol
  CCC(C)C(C)=C=N   reaction energy +13 ± 2 kJ/mol   barrier 254 ± 9 kJ/mol

---

**C=C[C@](O)(CC)[C@@](C)(F)OC**
  C/C=C(\O)C(C)(F)OC.C=C   reaction energy +96 ± 3 kJ/mol   barrier 273 ± 3 kJ/mol  (loss of ethylene)
  CCC(=O)[C@H](C)[C@@](C)(F)OC   reaction energy -63 ± 3 kJ/mol   barrier 306 ± 3 kJ/mol
  C=CC(O)(CC)C(=C)F.CO   reaction energy +116 ± 3 kJ/mol   barrier 335 ± 3 kJ/mol  (loss of methanol)
  C=CC(=O)C(C)(F)OC.CC   reaction energy +56 ± 3 kJ/mol   barrier 399 ± 3 kJ/mol  (loss of ethane)
  C=C.CCC(=O)C(C)(F)OC   reaction energy +63 ± 3 kJ/mol   barrier 406 ± 3 kJ/mol  (loss of ethylene)

---

**O=C1N=C(P)C(=O)C2=C1CC2**
  C=C1C(=C)C(=O)C(P)=NC1=O   reaction energy -39 ± 3 kJ/mol   barrier 140 ± 3 kJ/mol  (ring opening)
  C=C.O=C1C#CC(=O)C(P)=N1   reaction energy +285 ± 3 kJ/mol   barrier 338 ± 9 kJ/mol  (retro-[2+2] cycloaddition)